Calculated reaction energies (electronic energies, gas phase; machine-learned potential, ±0.7 kcal/mol)

OC1=C(S)C(F)C=C=C1S

| product | reaction energy (kcal/mol) |
|---|---|
| OC1=C(S)C(F)C=CC1=S | -56.0 |